Isomers, calculated energies in kcal/mol (electronic energies, gas phase; best shapes found)

C=C/C(=C(\Cl)N=C)C1C[SiH2]1 < CN1[C@H](Cl)C2(C=C2)[C@@H]2C[Si@@H]21 < C/N=C(\Cl)C1(C2C[SiH2]2)C=C1 < C/N=C(\Cl)C1(C(C)=[SiH2])C=C1
0, 6 ± 1, 29 ± 1, 39 ± 1

O/N=C1\C=CCSC1 < O/N=C1\CS[C@H]2C[C@@H]12 < O=NC1=CCCSC1 < C1CC2ON=C2CS1 < [O-]NC1=CCC[S+]=C1 < [O-]/N=C1/CCC=[S+]C1 ≈ O[N-]C1=CCC[S+]=C1 < [O-]/N=C1/C=CC[SH+]C1
0, 10 ± 1, 14 ± 1, 17 ± 1, 42 ± 2, 49 ± 2, 49 ± 2, 59 ± 1

NCCC(=O)CCl < NCC/C(O)=C/Cl < OC1(CCl)CCN1
0, 6 ± 1, 12 ± 1

N#CC1=COCC1=O < CC(=O)N=C=C=C=O < O=C=C=C1N=CCO1 < C=COC(=C=O)C#N < O=C=C=C/N=C\C=O < O=C=C=C=NC1CO1 < O=C1C#CN=CCO1 < O=CC#C/N=C1/CO1
0, 19 ± 1, 30 ± 1, 41 ± 1, 49 ± 1, 54 ± 1, 65 ± 1, 75 ± 1

CC(C)(N)CC(O)=S < CC(C)(N)CC(=O)S < CC(C)(N)/C=C(\O)S < CC1(C)CC(O)(S)N1
0, 1 ± 1, 13 ± 1, 20 ± 1

CCCC1=NCC(C)N[SiH2]1 < C=CC/N=C(/CCC)[SiH2]N < C/C=N/[SiH2]/C(CCC)=N\C < C/C=N\[SiH2]/C(CCC)=N\C < C=NC(CCC)[SiH2]/N=C\C
0, 15 ± 1, 18 ± 1, 20 ± 1, 21 ± 1

C[C@]1(Cl)O[C@@H](O)C[C@@H]1CN < NC[C@H]1C[C@H](O)OC[C@H]1Cl < C=C(Cl)C(CN)CC(O)O
0, 4 ± 1, 15 ± 1

CC/C(C(C)=O)=C(\F)NC < CCO/C(C)=C\C(F)=N\C < CCOC(C)=C=C(F)NC
0, 22 ± 1, 42 ± 1

CC1=NOC(C)(N)CO1 < CC(=N)COC(C)N=O < C=C(N)COC(C)N=O
0, 34 ± 1, 37 ± 1

CC(C)(O)C(=N)CO < CC(O)CC(=N)CO < C[C@]1(O)C[C@@]1(N)CO
0, 2 ± 1, 15 ± 1